Calculated barriers (gas phase, no zero-point energy; machine-learned potential, ±0.7 kcal/mol)

CO/C(CN)=C(/O)OCO
  C=O.COC(CN)C(=O)O   activation energy 29 kcal/mol  (loss of formaldehyde)
  COC(=C=O)CN.OCO   activation energy 48 kcal/mol
  C=O.COC(CN)=C(O)O   activation energy 48 kcal/mol  (loss of formaldehyde)